Hydrogen transfer between molecules: 5 computed examples (gas phase, electronic energies; relative to separate molecules; products in contact)

reaction energy in kcal/mol
C=CC(S)C=C.N#CSC1=CC1 → C=CC([S-])C=C.N#C[S+]=C1CC1: 23.7 ± 2.2
COC(C)CS.S=C1N=C=CO1 → COC(C)C[S-].S=C1[NH+]=C=CO1: -0.1 ± 2.2
C=NC(C)(C)O.CS/C(S)=C/S → C=[NH+]C(C)(C)O.CS/C([S-])=C/S: 0.2 ± 0.8
CC(N=N)ON.SC1COCS1 → CC([NH+]=N)ON.[S-]C1COCS1: 16.8 ± 0.8
C/N=N/C(C)Br.O=C(O)CCF → C/N=[NH+]/C(C)Br.[O-]/C(O)=C\CF: 42.7 ± 0.9